Calculated reactions, lowest barriers found (gas phase, no zero-point energy; reactants and products apart)

Reactant: CN1C=CNC1.N=CC[SiH2]O
Product: CN1CNC(O[SiH2]CC=N)C1
Barrier: 31.9 ± 0.8 kcal/mol
Reaction energy: -14.9 ± 0.8 kcal/mol

Reactant: CN1C=CNC1.N=CC[SiH2]O
Product: CN1CN=CC1NCC[SiH2]O
Barrier: 34.5 ± 0.8 kcal/mol
Reaction energy: -17.0 ± 0.8 kcal/mol

Reactant: CN1C=CNC1.N=CC[SiH2]O
Product: CN1C=CN(C=N)C1.C[SiH2]O
Barrier: 63.7 ± 0.8 kcal/mol
Reaction energy: -8.0 ± 0.8 kcal/mol

Reactant: CC#CC1[C@H](C)O[C@H]1C
Product: C=COC(C)C=C=CC
Barrier: 50.0 ± 0.4 kcal/mol
Reaction energy: 3.4 ± 0.4 kcal/mol

Reactant: CC#CC1[C@H](C)O[C@H]1C
Product: CC#C/C=C\C.CC=O
Barrier: 58.6 ± 0.4 kcal/mol
Reaction energy: 5.8 ± 0.4 kcal/mol

Reactant: CC#CC1[C@H](C)O[C@H]1C
Product: C=C[C@@H](C#CC)[C@H](C)O
Barrier: 64.9 ± 0.4 kcal/mol
Reaction energy: -4.0 ± 0.4 kcal/mol

Reactant: CC#CC1[C@H](C)O[C@H]1C
Product: CC#C[C-]1[C@H](C)[OH+][C@H]1C
Barrier: 84.9 ± 0.4 kcal/mol
Reaction energy: 78.5 ± 0.4 kcal/mol

Reactant: CC(C)OF
Product: CC(C)=O.F
Barrier: 41.0 ± 0.4 kcal/mol
Reaction energy: -76.0 ± 0.3 kcal/mol

Reactant: CC(C)OF
Product: CC(C)(O)F
Barrier: 41.6 ± 0.5 kcal/mol
Reaction energy: -86.0 ± 0.3 kcal/mol

Reactant: CC(C)OF
Product: CC1CO1.F
Barrier: 48.3 ± 0.4 kcal/mol
Reaction energy: -47.2 ± 0.3 kcal/mol

Reactant: CC(C)OF
Product: COC(C)F
Barrier: 48.3 ± 0.5 kcal/mol
Reaction energy: -71.0 ± 0.3 kcal/mol

Reactant: CC(=O)CPC(C)O
Product: C[C@H]1O[C@@](C)(O)CP1
Barrier: 35.5 ± 0.6 kcal/mol
Reaction energy: -6.4 ± 0.6 kcal/mol

Reactant: CC(=O)CPC(C)O
Product: C/C=P\CC(C)=O.O
Barrier: 54.9 ± 0.6 kcal/mol
Reaction energy: 11.4 ± 0.6 kcal/mol

Reactant: CC(=O)CPC(C)O
Product: C/C=P/CC(C)=O.O
Barrier: 59.3 ± 0.6 kcal/mol
Reaction energy: 10.7 ± 0.6 kcal/mol

Reactant: CC(=O)CPC(C)O
Product: C/C(O)=C/PC(C)O
Barrier: 66.5 ± 0.6 kcal/mol
Reaction energy: 7.1 ± 0.6 kcal/mol

Reactant: CC(=O)CPC(C)O
Product: C=C(O)CPC(C)O
Barrier: 71.2 ± 0.6 kcal/mol
Reaction energy: 11.2 ± 0.6 kcal/mol

Reactant: CC(=O)CPC(C)O
Product: C=CPCC(C)=O.O
Barrier: 72.0 ± 0.6 kcal/mol
Reaction energy: 15.3 ± 0.6 kcal/mol

Reactant: CC(=O)CPC(C)O
Product: C.CC(=O)CPC=O
Barrier: 93.0 ± 0.6 kcal/mol
Reaction energy: 12.3 ± 0.6 kcal/mol